Computed activation energies (gas phase, electronic energies)

reactant: C#C[C@H]1S[C@@H]1O
product: C#CC(S)C=O
barrier: 34.8 ± 0.4 kcal/mol

reactant: C#C[C@H]1S[C@@H]1O
product: C#C/C=C(/O)S
barrier: 47.9 ± 2.0 kcal/mol

reactant: C#C[C@H]1S[C@@H]1O
product: C#C[CH-]/[S+]=C\O
barrier: 51.5 ± 2.0 kcal/mol

reactant: C#C[C@H]1S[C@@H]1O
product: C#CC(O)C=S
barrier: 57.1 ± 0.4 kcal/mol

reactant: C#C[C@H]1S[C@@H]1O
product: OC1C=C=CS1
barrier: 57.3 ± 0.5 kcal/mol

reactant: C[SiH2][C@]1(O)CC[C@@H](O)O1
product: C[Si@@H](O)[C@H]1CC[C@@H](O)O1
barrier: 38.0 ± 0.6 kcal/mol

reactant: C[SiH2][C@]1(O)CC[C@@H](O)O1
product: C[SiH2]C(=O)CCC(O)O
barrier: 43.5 ± 0.6 kcal/mol

reactant: C[SiH2][C@]1(O)CC[C@@H](O)O1
product: C[SiH2]C(O)(O)CCC=O
barrier: 47.8 ± 0.6 kcal/mol

reactant: C[SiH2][C@]1(O)CC[C@@H](O)O1
product: C/[SiH]=C(\O)CCC(O)O
barrier: 67.2 ± 0.6 kcal/mol

reactant: C[SiH2][C@]1(O)CC[C@@H](O)O1
product: CCC(O)OC(=O)[SiH2]C
barrier: 80.2 ± 0.6 kcal/mol

reactant: C[SiH2][C@]1(O)CC[C@@H](O)O1
product: C[SiH2]C(O)(O)C/C=C\O
barrier: 84.9 ± 0.6 kcal/mol

reactant: CCC(=C=N)C#CN
product: CCC(=C=CN)C#N
barrier: 44.8 ± 0.6 kcal/mol

reactant: CCC(=C=N)C#CN
product: CCC([C]N)=C=C=N
barrier: 51.8 ± 0.6 kcal/mol

reactant: CCC(=C=N)C#CN
product: CCC1(C#CN)C=N1
barrier: 62.1 ± 0.6 kcal/mol

reactant: CCC(=C=N)C#CN
product: C=C.N=C=C=C=CN
barrier: 63.4 ± 0.6 kcal/mol

reactant: CCC(=C=N)C#CN
product: CCC1=C(C=N)C1=N
barrier: 71.6 ± 0.6 kcal/mol